Calculated reaction energies (electronic energies, gas phase; reactants and products apart; closed-shell steps only)

Reactions of C=C(N)CCC.CN(C#N)CF

| product | reaction energy (kcal/mol) | kind |
|---|---|---|
| CCCC(=N)CC(=N)N(C)CF | -23.9 ± 0.8 | addition |
| CCCC(=N)C/N=C/N(C)CF | -17.6 ± 0.8 | addition |

Reactions of O[B-]1(O)OCCC1Cl

| product | reaction energy (kcal/mol) | kind |
|---|---|---|
| O[B-]1(O)[OH+][CH-]CC1Cl | +58.9 ± 0.6 | [1,2] hydrogen shift |

Reactions of C=C(C)N(/C=C/C)CC

| product | reaction energy (kcal/mol) | kind |
|---|---|---|
| C=C.C=C(C)/N=C\CC | +22.0 ± 0.6 | loss of ethylene |
| C=C(C)N1CCC(C)C1 | -13.4 ± 0.6 |  |

Reactions of C[C@@H](SCO)[C@@H](O)F

| product | reaction energy (kcal/mol) | kind |
|---|---|---|
| CC(C=O)SCO.F | +12.6 ± 0.6 | loss of hydrogen fluoride |
| C/C(=C\O)SCO.F | +18.5 ± 0.6 | loss of hydrogen fluoride |
| C/C(=C/F)SCO.O | +22.5 ± 0.6 | loss of water |
| CCSCO.O=CF | +10.2 ± 0.6 |  |

Reactions of C#C[SiH2]OCF

| product | reaction energy (kcal/mol) | kind |
|---|---|---|
| C#C[SiH2]F.C=O | +3.9 ± 0.4 | loss of formaldehyde |
| C=C=[SiH]OCF | +26.7 ± 0.4 | [1,3] hydrogen shift |
| C=C=[SiH2].O=CF | +56.6 ± 0.4 |  |
| C#C[SiH3].O=CF | +34.6 ± 0.4 |  |

Reactions of C[Si](C)(C)[SiH2]OCC#N

| product | reaction energy (kcal/mol) | kind |
|---|---|---|
| C=C=N.C[Si](C)(C)[SiH]=O | +42.0 ± 0.6 |  |
| C[Si](C)(C)[SiH]1N[C]CO1 | +9.6 ± 0.6 |  |
| C[Si](C)(C)[SiH]1N=CCO1 | -19.8 ± 0.6 |  |